Lowest calculated barriers found (gas phase, no zero-point energy; machine-learned potential, ±3 kJ/mol)

C/C=C(\C=S)C(CS)NC
* C=C/C(=C\S)C(CS)NC, activation energy 135 kJ/mol; ΔE +22 kJ/mol  ([1,5] hydrogen shift)
* CN[C@H]1CS[C@H](C)/C1=C/S, activation energy 175 kJ/mol; ΔE -45 kJ/mol